Lowest calculated barriers found (electronic energies, gas phase; reactants and products apart; closed-shell steps only)

# C#COC=S.CN1CCCC1
→ C#COC(S)CN1CCCC1: activation energy 273 ± 3 kJ/mol, energy change -82 ± 3 kJ/mol

* * *

# P[C@@H]1C[C@H]2C[C@H]21
→ C=CC/C=C/P: activation energy 227 ± 9 kJ/mol, energy change -47 ± 2 kJ/mol
→ CC1C=C(P)C1: activation energy 324 ± 2 kJ/mol, energy change -30 ± 2 kJ/mol

* * *

# C/N=C1/CCC1=C=O
→ C=NC1=C(C=O)CC1: activation energy 133 ± 2 kJ/mol, energy change 11 ± 2 kJ/mol

* * *

# C[C@@]1(F)CNO[C@H]1F
→ C[C@@](F)(C=N)[C@@H](O)F: activation energy 303 ± 9 kJ/mol, energy change -116 ± 2 kJ/mol

* * *

# CC(N)[SiH3].Cc1csc(=O)[nH]1
→ C/C(=C/S)NC(=O)NC(C)[SiH3]: activation energy 119 ± 3 kJ/mol, energy change -23 ± 3 kJ/mol
→ C/C(=C/SC=O)N[SiH2]C(C)N: activation energy 219 ± 3 kJ/mol, energy change -41 ± 3 kJ/mol
→ CC1=CS[C@@](O)([SiH2][C@@H](C)N)N1: activation energy 274 ± 3 kJ/mol, energy change 25 ± 3 kJ/mol

* * *

# CN(C)/C=C/c1ccccc1
→ CN1CC1/C=C1/C=CC=CC1: activation energy 377 ± 3 kJ/mol, energy change 177 ± 3 kJ/mol

* * *

# CCC1=C(C)N(C)CCO1
→ CCC1OC[CH-][N+](C)=C1C: activation energy 218 ± 3 kJ/mol, energy change 134 ± 3 kJ/mol
→ C=C.CCC(=O)/C(C)=N/C: activation energy 231 ± 3 kJ/mol, energy change 62 ± 3 kJ/mol
→ CCC1=C(C)[NH+](C)C[CH-]O1: activation energy 323 ± 3 kJ/mol, energy change 285 ± 3 kJ/mol
→ CC=C=C(C)N(C)CCO: activation energy 348 ± 3 kJ/mol, energy change 112 ± 3 kJ/mol
→ CC/C=C(\C)N(C)CC=O: activation energy 431 ± 3 kJ/mol, energy change 29 ± 3 kJ/mol

* * *

# CC[C@@](N)(OC)[C@@]1(N)PS1
→ CCC(N)(OC)C(N)=[PH]=S: activation energy 87 ± 3 kJ/mol, energy change -1 ± 3 kJ/mol
→ CC/C(OC)=C(\N)SPN: activation energy 205 ± 3 kJ/mol, energy change -16 ± 3 kJ/mol
→ CCC(=N)C1(N)PS1.CO: activation energy 238 ± 3 kJ/mol, energy change 52 ± 3 kJ/mol